Retro-[4+2] cycloaddition: 6 computed examples (electronic energies, gas phase; products apart; closed-shell steps only; machine-learned potential, ±0.6 kcal/mol)

reaction energy in kcal/mol
- COCC1=CCCC(C)C1=S → C=CC.C=CC(=C=S)COC: 54
- NC1N=CC(=S)N=N1 → N#N.N/C=N/C=C=S: -42
- NC1N=CC(=S)N=N1 → N#N.N/C=N\C=C=S: -40
- C=NC[C@H]1C=C=N[C@H](C)C1 → C=CC.C=NC/C=C/C#N: -14
- C[C@H]1NC=CS[C@@H]1F → C/C=C/F.N=CC=S: 39
- CC(O)C1=C(P)COCN1C → C=C(P)/C(=N/C)C(C)O.C=O: 31